Computed reactant, transition state and product (electronic energies, gas phase; ±0.5 kcal/mol)

CCN(C=S)C1COCN1 → C=C.S/C=N/C1COCN1 (loss of ethylene)

22
reactant, positions in Å
C 2.108 1.304 -0.922
C 1.867 -0.186 -0.747
N 0.742 -0.458 0.139
C 0.916 -0.633 1.460
S 2.333 -0.638 2.290
C -0.601 -0.350 -0.407
C -1.589 -1.434 0.090
O -2.415 -0.775 1.029
C -2.562 0.523 0.469
N -1.258 0.915 -0.030
H 2.953 1.470 -1.589
H 1.232 1.794 -1.346
H 2.336 1.759 0.041
H 2.739 -0.666 -0.307
H 1.652 -0.662 -1.704
H -0.025 -0.778 1.989
H -0.492 -0.408 -1.488
H -1.096 -2.273 0.570
H -2.188 -1.794 -0.753
H -2.925 1.202 1.236
H -3.275 0.476 -0.359
H -0.725 1.328 0.725

22
transition state, 59.9 kcal/mol above the reactant
C 2.643 1.548 -0.569
C 1.729 0.749 -1.246
N 0.671 -0.490 0.128
C 0.708 -0.047 1.345
S 2.191 0.336 2.093
C -0.634 -0.728 -0.482
C -1.374 -1.903 0.184
O -2.246 -1.285 1.114
C -2.728 -0.165 0.390
N -1.595 0.383 -0.342
H 3.697 1.349 -0.723
H 2.381 2.579 -0.377
H 2.586 1.028 0.675
H 2.056 -0.137 -1.765
H 0.763 1.140 -1.535
H -0.210 0.152 1.903
H -0.448 -0.934 -1.535
H -0.704 -2.576 0.709
H -1.952 -2.456 -0.564
H -3.148 0.555 1.088
H -3.496 -0.498 -0.313
H -1.163 1.114 0.207

22
product, +32.0 kcal/mol relative to the reactant
C 4.068 1.118 -0.863
C 3.383 0.045 -1.258
N -0.025 0.057 0.041
C -0.056 0.646 1.161
S 1.375 1.063 2.076
C -1.291 -0.306 -0.597
C -1.702 -1.697 -0.120
O -2.392 -1.422 1.087
C -3.201 -0.305 0.779
N -2.481 0.457 -0.244
H 5.145 1.161 -0.938
H 3.569 1.986 -0.457
H 2.242 0.540 1.197
H 3.889 -0.818 -1.668
H 2.305 -0.000 -1.180
H -0.971 0.952 1.673
H -1.117 -0.271 -1.670
H -0.856 -2.339 0.098
H -2.368 -2.170 -0.849
H -3.370 0.264 1.693
H -4.160 -0.648 0.380
H -2.258 1.397 0.048

Changing bonds at start, saddle and product (Å; atoms numbered as listed): C1–H13 1.09, 1.35, 2.81; C2–N3 1.46, 2.13, 3.65; S5–H13 3.29, 1.63, 1.34


C=C=C(C)C(C)=C=O → C=C1C(=O)C(C)=C1C (ring closure (ring of 4))

16
reactant, positions in Å
C 0.059 -0.464 -2.817
C -0.002 -0.068 -1.572
C -0.077 0.323 -0.320
C -0.187 1.779 0.048
C -0.084 -0.656 0.795
C 0.628 -0.379 2.095
C -0.732 -1.790 0.621
O -1.316 -2.787 0.472
H 1.008 -0.548 -3.332
H -0.836 -0.723 -3.368
H -1.111 1.963 0.597
H -0.176 2.400 -0.843
H 0.644 2.079 0.688
H 0.518 -1.214 2.785
H 1.693 -0.219 1.925
H 0.224 0.508 2.582

16
transition state, 19.0 kcal/mol above the reactant
C 0.004 -0.568 -2.642
C -0.267 -0.299 -1.377
C -0.084 0.415 -0.226
C -0.140 1.896 -0.035
C -0.045 -0.547 0.826
C 0.639 -0.508 2.153
C -0.702 -1.601 0.231
O -1.409 -2.537 0.202
H 0.835 -0.103 -3.161
H -0.571 -1.306 -3.186
H -0.969 2.183 0.613
H -0.242 2.406 -0.989
H 0.781 2.233 0.443
H 0.329 -1.347 2.773
H 1.725 -0.533 2.059
H 0.370 0.413 2.672

16
product, -20.8 kcal/mol relative to the reactant
C -0.931 -0.416 -2.405
C -0.480 -0.493 -1.154
C -0.003 0.438 -0.109
C 0.140 1.910 -0.117
C 0.251 -0.540 0.809
C 0.775 -0.582 2.194
C -0.203 -1.600 -0.148
O -0.296 -2.796 -0.131
H -1.029 0.533 -2.911
H -1.206 -1.313 -2.938
H -0.838 2.382 -0.223
H 0.742 2.222 -0.971
H 0.606 2.274 0.795
H -0.006 -0.891 2.889
H 1.578 -1.315 2.269
H 1.152 0.389 2.507

Bond lengths, start to saddle to product (Å; atoms in order): C2–C7 2.88, 2.11, 1.52